Isomers, calculated energies in kJ/mol (gas phase, no zero-point energy; best shapes found; ±3 kJ/mol)

isomer,energy
C[C@@H]1[C@H]2O[SiH2][C@@H]1S[C@@H](C)O2,0
CC1=CO[C@H](C)S[C@H]1[SiH2]O,10
C=CS[C@@H]([SiH2]O)[C@@H](C)C=O,46
C=CSC([SiH2]O)/C(C)=C\O,88
C=CO/C=C(/C)C(S)[SiH2]O,104

isomer,energy
C/C=C(/C)B(CC)NN,0
C=C(CC)B(CC)NN,1
C=CC(C)B(CC)NN,12
CCB(NN)C1(C)CC1,33

isomer,energy
CN/C(C=S)=C/O,0
C/N=C(/C=S)CO,29
CN1/C(=C/O)C1S,141

isomer,energy
CSc1nc(Br)co1,0
BrC1=NC2(CS2)OC1,64
CS/C(O)=N/C#CBr,158
CSC1=NC(Br)[C]O1,220

isomer,energy
CC#CC#C/C(=C\C)CO,0
CC=C=C=C1/C(=C\C)C1O,119
CC#CC1=C=C(CC)CO1,125

isomer,energy
C=C(C)C(C)CCC(N)=O,0
C[C@H]1CCC(=N)OC[C@H]1C,28
C[C@H]1CCC(=N)OC[C@@H]1C,35
C=C(C)C(C)CCC(=N)O,47